Lowest calculated barriers found (gas phase, electronic energies; reactants and products apart; from a machine-learned potential)

**CS/C(S)=C/S.Cc1coc(Br)c1**
→ CS/C(S)=C/SC1(Br)C=C(C)CO1: energy change -0.48 ± 0.04 eV, Ea = 1.16 ± 0.04 eV  (addition)
→ CS/C(=C/S)SC1(Br)C=C(C)CO1: energy change -0.60 ± 0.04 eV, Ea = 1.18 ± 0.04 eV  (addition)
→ CS[C@](S)(C=S)[C@]1(Br)CC(C)=CO1: energy change -0.43 ± 0.04 eV, Ea = 1.27 ± 0.04 eV  (addition)
→ CS[C@](S)(C=S)[C@@]1(Br)CC(C)=CO1: energy change -0.45 ± 0.04 eV, Ea = 1.30 ± 0.04 eV  (addition)
→ CS[C@](S)(C=S)[C@@H]1OC(Br)=C[C@H]1C: energy change -0.27 ± 0.04 eV, Ea = 1.33 ± 0.04 eV  (addition)
→ CSC(=S)[C@H](S)[C@]1(Br)CC(C)=CO1: energy change -0.97 ± 0.04 eV, Ea = 1.35 ± 0.04 eV  (addition)
→ CS[C@](S)(C=S)[C@H]1OC(Br)=C[C@@H]1C: energy change -0.18 ± 0.04 eV, Ea = 1.39 ± 0.04 eV  (addition)

**O=C(CO)CC1CO1**
→ O=C[C@H](O)C[C@H]1CO1: energy change +0.12 ± 0.01 eV, Ea = 2.05 ± 0.01 eV
→ C=C(CO)OCC=O: energy change +0.07 ± 0.01 eV, Ea = 2.25 ± 0.01 eV
→ O=C(/C=C\CO)CO: energy change -0.50 ± 0.01 eV, Ea = 2.37 ± 0.01 eV
→ O=CCCC(=O)CO: energy change -1.06 ± 0.01 eV, Ea = 2.48 ± 0.09 eV
→ O[C@]1(C[C@@H]2CO2)CO1: energy change +0.73 ± 0.01 eV, Ea = 2.49 ± 0.01 eV
→ O=C1COCC(O)C1: energy change -0.90 ± 0.01 eV, Ea = 2.51 ± 0.01 eV
→ O=C(/C=C/CO)CO: energy change -0.54 ± 0.01 eV, Ea = 2.54 ± 0.01 eV
→ CC(=O)CC(=O)CO: energy change -1.23 ± 0.01 eV, Ea = 2.66 ± 0.09 eV
→ OC/C(O)=C/C1CO1: energy change +0.32 ± 0.01 eV, Ea = 3.06 ± 0.01 eV  ([1,3] hydrogen shift)
→ O/C=C(/O)CC1CO1: energy change +0.47 ± 0.01 eV, Ea = 3.13 ± 0.01 eV  ([1,3] hydrogen shift)
→ C=O.O=CCC1CO1: energy change +1.16 ± 0.01 eV, Ea = 4.69 ± 0.01 eV  (loss of formaldehyde)

**C#CCC(=O)C(O)Cl**
→ C#CCC(=O)C=O.Cl: energy change +0.69 ± 0.02 eV, Ea = 1.86 ± 0.02 eV  (loss of hydrogen chloride)
→ C=C1CC(=O)C(Cl)O1: energy change -0.98 ± 0.02 eV, Ea = 2.45 ± 0.02 eV
→ OC(Cl)c1ccco1: energy change -1.20 ± 0.02 eV, Ea = 2.80 ± 0.02 eV
→ C#C/C=C(/O)C(O)Cl: energy change +0.30 ± 0.02 eV, Ea = 2.92 ± 0.02 eV  ([1,3] hydrogen shift)